Loss of hydrogen: 6 computed examples (gas phase, electronic energies; products apart; closed-shell steps only)

(barrier, reaction energy; kJ/mol)
CBNOC(O)(Cl)Cl → CB1NOC(Cl)(Cl)O1.[H][H]: 178 ± 2, -47 ± 2
C[SiH](O)CO → C[Si]1(O)CO1.[H][H]: 239 ± 2, 67 ± 2
CO[SiH](N)N=O → CO[Si](=N)N=O.[H][H]: 321 ± 9, 249 ± 9
CN1CPC1 → CN1C=PC1.[H][H]: 369 ± 2, 115 ± 2
CC1=C(N)COCC1 → CC1=CCOCC1=N.[H][H]: 384 ± 3, 125 ± 2
S=C1NCCO1 → O=CCN=C=S.[H][H]: 402 ± 2, 151 ± 2